Computed barriers and reaction energies (electronic energies, gas phase; products apart)

C=[C:1]=[C:2]1OCCC1[O:3][Cl:4]>>C=[C:1]([C@:2]12OCC[C@H]1[O:3]2)[Cl:4]
broken O3-Cl4; formed C1-Cl4, C2-O3
energy change -51 ± 1 kcal/mol; Ea = 41 ± 2 kcal/mol

C=C=[C:1]1OCC[CH:2]1[O:3][Cl:4]>>C=C=[C:1]1OCC[CH:2]([Cl:4])[O:3]1
broken C1-C2, O3-Cl4; formed C1-O3, C2-Cl4
energy change -38 ± 1 kcal/mol; Ea = 47 ± 2 kcal/mol

C=C=C1OC[CH2:1][CH:2]1[O:3]Cl>>C=C=C1OC[CH:1]=[CH:2]1.Cl[OH:3]
broken C1-H4, C2-O3; formed O3-H4
energy change 13 ± 1 kcal/mol; Ea = 56 ± 1 kcal/mol

Cl[O:3][CH:2]1CCOC1=C=[CH2:1]>>C(C1=[CH:2]CCO1)#[CH:1].Cl[OH:3]
broken C1-H4, C2-O3; formed O3-H4
energy change 14 ± 1 kcal/mol; Ea = 65 ± 1 kcal/mol

C=CO[C:1]1([OH:2])C[O:3]1>>C=CO[C:1](C[OH:3])=[O:2]
broken C1-O3, O2-H4; formed O3-H4
energy change -33 ± 1 kcal/mol; Ea = 26 ± 1 kcal/mol

C(=[CH2:1])[O:2][C:3]1([OH:4])CO1>>C([CH3:1])=[O:2].C1O[C:3]1=[O:4]
broken O2-C3, O4-H5; formed C1-H5
energy change -1 ± 1 kcal/mol; Ea = 38 ± 1 kcal/mol

C=C[O:1][C:2]1([OH:3])CO1>>C1O[C:2]1=[O:3].C=C[OH:1]
broken O1-C2, O3-H4; formed O1-H4
energy change 9 ± 1 kcal/mol; Ea = 46 ± 1 kcal/mol

C=CO[C:1]1([OH:2])O[CH2:3]1>>C=CO[C:1](O[CH3:3])=[O:2]
broken C1-C3, O2-H4; formed C3-H4
energy change -36 ± 1 kcal/mol; Ea = 54 ± 1 kcal/mol

O[C:3]1([O:2]C=[CH2:1])[CH2:4][O:5]1>>O[C:3](=[CH2:4])[O:5][CH2:1]C=[O:2]
broken O2-C3, C4-O5; formed C1-O5
energy change -18 ± 1 kcal/mol; Ea = 60 ± 1 kcal/mol

N[C@]1([SH:1])[C@]2(C=N[NH:2]1)CC[C@@H]2Cl>>N[C@]1([S-:1])[C@]2(C=N[NH2+:2]1)CC[C@@H]2Cl
broken S1-H3; formed N2-H3
energy change 19 ± 1 kcal/mol; Ea = 29 ± 1 kcal/mol

N[C@@]1([SH:1])NN=[CH:2][C@]12CC[C@@H]2Cl>>N[C@@]1([S-:1])[NH+]=N[CH2:2][C@]12CC[C@@H]2Cl
broken S1-H3; formed C2-H3
energy change 19 ± 1 kcal/mol; Ea = 32 ± 1 kcal/mol

S[C@@:2]1([NH2:1])[C@]2(C=N[NH:3]1)CC[C@@H]2Cl>>S[C:2]1=[N:3]N=C[C@]12CC[C@@H]2Cl.[NH3:1]
broken N1-C2, N3-H4; formed N1-H4
energy change 12 ± 1 kcal/mol; Ea = 50 ± 1 kcal/mol

Cl[C@H]1CC[C@]12C=N[NH:4][C@@:2]2([NH2:1])[SH:3]>>Cl[C@H]1CC[C@]12C=N[NH:4][C:2]2=[NH:1].[SH2:3]
broken N1-H5, C2-S3, N4-H6; formed S3-H6, N4-H5
energy change 7 ± 1 kcal/mol; Ea = 60 ± 1 kcal/mol

N[C@@]1(S)NN=C[C@]12C[CH2:1][C@@H:2]2[Cl:3]>>N[C@@]1(S)NN=C[C@]12C[CH:1]=[CH:2]2.[ClH:3]
broken C1-H4, C2-Cl3; formed Cl3-H4
energy change 23 ± 1 kcal/mol; Ea = 63 ± 1 kcal/mol

N[C@@]1(S)[NH:1]N=C[C@:2]12CC[C@@H:3]2Cl>>NC1(S)[N:1]=NC=[C:2]1CC[CH2:3]Cl
broken N1-H4, C2-C3; formed C3-H4
energy change -1 ± 1 kcal/mol; Ea = 71 ± 1 kcal/mol